Isomers by computed energy, kcal/mol (electronic energies, gas phase; best shapes found; ±0.6 kcal/mol)

C/N=C(\O)C(=O)CC=O < C/N=C(/O)C(=O)CC=O < C=CON(C)C(O)=C=O
0, 1, 74